Computed reactions, easiest found (electronic energies, gas phase; relative to separate molecules; products apart, ions in contact)

From C=CC(=O)C#N.CC(Cl)=C=NCl

| product | barrier (kJ/mol) | reaction energy (kJ/mol) |
|---|---|---|
| CC1(Cl)OC(C#N)=CC/C1=N\Cl | 77 ± 4 | -208 ± 4 |
| C/C(Cl)=C1/OC(C#N)=CCN1Cl | 83 ± 4 | -128 ± 4 |
| C=CC(O)(C#N)/C(=N/Cl)C(=C)Cl | 135 ± 4 | -94 ± 4 |
| C=CC(O)(C#N)/C(=N\Cl)C(=C)Cl | 144 ± 4 | -74 ± 4 |

From C/C(S)=C(\Cl)C=S

| product | barrier (kJ/mol) | reaction energy (kJ/mol) |
|---|---|---|
| CC(=S)/C(Cl)=C\S | 12 ± 2 | +2 ± 2 |

From CC[C@@]1(N)[C@H](C)P[C@H]1N

| product | barrier (kJ/mol) | reaction energy (kJ/mol) |
|---|---|---|
| CC[C@](N)(C=N)[C@H](C)P | 221 ± 9 | +8 ± 3 |
| CC/C(N)=C/N.CC=P | 265 ± 9 | +92 ± 3 |
| CCC(=N)C(C)PCN | 363 ± 3 | -7 ± 3 |
| CCPC(N)C(=N)CC | 366 ± 3 | -14 ± 3 |

From O=[N+](CCl)OCO

| product | barrier (kJ/mol) | reaction energy (kJ/mol) |
|---|---|---|
| O=CO.[OH+]=NCCl | 204 ± 2 | -60 ± 2 |